Calculated reactions, lowest barriers found (gas phase, no zero-point energy; products in contact; closed-shell steps only; ±3 kJ/mol)

{"reactant": "C=C(C)CC(=[NH2+])OCOC", "reactions_kj_mol": [{"product": "C=C(C)CC(=[NH2+])OC.C=O", "barrier": 296, "reaction_energy": 33, "type": "loss of formaldehyde"}, {"product": "CO[C@H]1C[C@H](C)CC(=[NH2+])O1", "barrier": 384, "reaction_energy": -94}]}